Calculated reactions, lowest barriers found (gas phase, no zero-point energy; relative to separate molecules)

reaction, barrier, reaction energy (kJ/mol)
O=NC12CC1=N2 -> [C-]#[N+]C(=C)N=O | 4 ± 9 | -212 ± 9
O=NC12CC1=N2 -> C=C=[N+]=C=N[O-] | 111 ± 9 | -173 ± 9
C=C(C)C(=C)F.CC(Cl)=C=N -> C=C(C)[C@](C)(F)[C@](C)(Cl)C#N | 71 ± 3 | -195 ± 3
C=C(C)C(=C)F.CC(Cl)=C=N -> C=C(C)[C@H](F)C[C@](C)(Cl)C#N | 112 ± 3 | -193 ± 3
C=C(C)C(=C)F.CC(Cl)=C=N -> C=C(Cl)C(=N)C(C)(C)C(=C)F | 154 ± 3 | -124 ± 3
CC#CC1=C(C)CO1 -> C=C(C)C(=O)C#CC | 122 ± 1 | -109 ± 1
CC#CC1=C(C)CO1 -> C=C1COC1=C=CC | 219 ± 1 | 13 ± 1
CC#CC1=C(C)CO1 -> C=C=C=C1OCC1C | 286 ± 1 | 27 ± 1
CC#CC1=C(C)CO1 -> CC#C[C@]12C[C@H]1CO2 | 305 ± 1 | 56 ± 1
CC#CC1=C(C)CO1 -> C=C=C=C=C(C)CO | 317 ± 1 | 31 ± 2